Isomers, calculated energies in kJ/mol (gas phase, no zero-point energy; best shapes found; ±2 kJ/mol)

| isomer | energy |
|---|---|
| C=C[C@@]12C[C@@H](CO1)S2 | 0 |
| C=C=C1CC(S)CO1 | 30 |
| C=C=C(C)OCC=S | 95 |
| C=C=C(CC=S)OC | 98 |

| isomer | energy |
|---|---|
| O=C1NC2N1S2=O | 0 |
| [O-]C1=NOSC=[NH+]1 | 104 |
| O=C1NC2SON12 | 138 |